Loss of ammonia, calculated (electronic energies, gas phase; closed-shell steps only; ±0.5 kcal/mol)

(barrier; kcal/mol)
COCC(N)CN | COC/C=C\N.N | 72
NC(C=O)CC(F)(F)F | N.O=C/C=C/C(F)(F)F | 58
COc1ccc(CC(N)OC(F)(F)F)cc1 | COc1ccc(/C=C/OC(F)(F)F)cc1.N | 78
N#CCC(N)[SiH3] | N.N#C/C=C\[SiH3] | 57
NCCC(N)=O | N.NCC=C=O | 79
Cc1ccc(CCN)cc1 | C=Cc1ccc(C)cc1.N | 66
N[C@H](CF)C[C@@H]1CO1 | FC/C=C/C1CO1.N | 65
NC(N)CC1CCC1 | N.N=CCC1CCC1 | 58
CC(C)C(N)CBr | CC(C)=CCBr.N | 79
CC(N)S | C=CS.N | 74
CCN(C1=NS1)C(N)N | CCN(C=N)C1=NS1.N | 59
NCC(N)CS | C=C(N)CS.N | 76
CC1CC(O)=C(CN)O1 | C=C1OC(C)C=C1O.N | 74
CC(N)N | C=CN.N | 71
NC(N)CB(O)O | N.N=CCB(O)O | 56
C[C@H](N)C[C@@](C)(CN)OCO | C/C=C/C(C)(CN)OCO.N | 80
NCCC(N)Cl | C=CC(N)Cl.N | 72
COCC(N)CCCl | COC/C=C/CCl.N | 63
CC(N)C1CCC1 | CC=C1CCC1.N | 76
NCCc1cccs1 | C=Cc1cccs1.N | 65
CC(C)C(N)CO | CC(C)=CCO.N | 82
NS[C@H]1CCOC[C@@H]1N | N.NSC1C=COCC1 | 78
NCCC1CO1 | C=CC1CO1.N | 68
N[C@H](O)C[C@H]1CO1 | N.O=CCC1CO1 | 44
CC(C)C(C)N | CC=C(C)C.N | 78